Reactions found by calculation (gas phase, electronic energies; reactants and products apart)

C(=C/[N+](=[O:1])[O-:2])/C1CCC1.[PH3:3] → C(=C/N([O:1][PH2:3])[OH:2])/C1CCC1 (addition): broken P3–H4; formed O1–P3, O2–H4; barrier 36.4 ± 2.1 kcal/mol, energy change -8.1 ± 0.7 kcal/mol


CS(=O)(=O)/C=C/[N+](=[O:1])[O-:2].[PH3:3] → CS(=O)(=O)/C=C/N([OH:1])[O:2][PH2:3] (addition): broken P3–H4; formed O1–H4, O2–P3; barrier 33.6 ± 2.1 kcal/mol, energy change -15.2 ± 0.7 kcal/mol

CS(=O)(/C=[CH:1]/[N+](=O)[O-])=[O:2].[PH3:3] → CS(=O)(=C[CH:1]([N+](=O)[O-])[PH2:3])[OH:2] (addition): broken P3–H4; formed C1–P3, O2–H4; barrier 36.7 ± 0.7 kcal/mol, energy change +7.5 ± 0.7 kcal/mol

CS(=O)(=O)/C=C/[N+:1](=O)[O-:2].[PH3:3] → CS(=O)(=O)/C=C/[N:1]=O.[O:2]=[PH3:3] (substitution at oxygen): broken N1–O2; formed O2–P3; barrier 51.8 ± 0.7 kcal/mol, energy change -18.7 ± 0.7 kcal/mol


OC/C=C\[N+](=[O:1])[O-:2].[PH3:3] → OC/C=C\N([O:1][PH2:3])[OH:2] (addition): broken P3–H4; formed O1–P3, O2–H4; barrier 37.6 ± 2.1 kcal/mol, energy change -8.3 ± 0.6 kcal/mol

O=[N+:1](/C=C\CO)[O-:2].[PH3:3] → O=[N:1]/C=C\CO.[O:2]=[PH3:3] (substitution at oxygen): broken N1–O2; formed O2–P3; barrier 56.5 ± 0.6 kcal/mol, energy change -21.0 ± 0.6 kcal/mol


C(=C\[N+](=[O:1])[O-:2])/C1CO1.[PH3:3] → C(=C\N1[O:1][PH3:3][O:2]1)/C1CO1 ([3+1] cycloaddition): formed O1–P3, O2–P3; barrier 29.8 ± 0.6 kcal/mol, energy change -2.2 ± 0.7 kcal/mol

C(=C\[N+](=[O:1])[O-:2])/C1CO1.[PH3:3] → C(=C\N([O:1][PH2:3])[OH:2])/C1CO1 (addition): broken P3–H4; formed O1–P3, O2–H4; barrier 36.4 ± 2.1 kcal/mol, energy change -9.4 ± 0.7 kcal/mol

O=[N+:1](/C=C/C1CO1)[O-:2].[PH3:3] → O=[N:1]/C=C/C1CO1.[O:2]=[PH3:3] (substitution at oxygen): broken N1–O2; formed O2–P3; barrier 55.0 ± 0.7 kcal/mol, energy change -21.3 ± 0.6 kcal/mol


CO/C=C\[N+](=[O:1])[O-:2].[PH3:3] → CO/C=C\N([O:1][PH2:3])[OH:2] (addition): broken P3–H4; formed O1–P3, O2–H4; barrier 37.9 ± 2.1 kcal/mol, energy change -9.0 ± 0.6 kcal/mol

CO/[CH:1]=[CH:2]\[N+](=O)[O-].[PH3:3] → CO[CH:1]([CH2:2][N+](=O)[O-])[PH2:3] (addition): broken P3–H4; formed C1–P3, C2–H4; barrier 44.6 ± 0.6 kcal/mol, energy change -25.4 ± 0.6 kcal/mol

CO/C=C\[N+:1]([O-])=[O:2].[PH3:3] → CO/C=C\[N:1]=O.[O:2]=[PH3:3] (substitution at oxygen): broken N1–O2; formed O2–P3; barrier 56.2 ± 0.6 kcal/mol, energy change -22.9 ± 0.6 kcal/mol


COC/[CH:1]=[CH:2]/[N+](=O)[O-].[SiH4:3] → COC[CH2:1][CH:2]([N+](=O)[O-])[SiH3:3] (addition): broken Si3–H4; formed C1–H4, C2–Si3; barrier 48.7 ± 0.6 kcal/mol, energy change -29.9 ± 0.6 kcal/mol

COC/[CH:1]=C/[N+]([O-])=[O:2].[SiH4:3] → COC[CH2:1]/C=[N+](\[O-])[O:2][SiH3:3] (addition): broken Si3–H4; formed C1–H4, O2–Si3; barrier 52.5 ± 0.7 kcal/mol, energy change -42.0 ± 0.6 kcal/mol


C#C/[CH:1]=C/[N+]([O-])=[O:2].[SiH4:3] → C#C[CH2:1]/C=[N+](/[O-])[O:2][SiH3:3] (addition): broken Si3–H4; formed C1–H4, O2–Si3; barrier 32.8 ± 0.7 kcal/mol, energy change -37.7 ± 0.6 kcal/mol

C#C/[CH:1]=C/[N+]([O-])=[O:2].[SiH4:3] → C#C[CH:1](/C=[N+](/[O-])[OH:2])[SiH3:3] (addition): broken Si3–H4; formed C1–Si3, O2–H4; barrier 40.9 ± 0.6 kcal/mol, energy change -16.6 ± 0.6 kcal/mol


CO/[CH:1]=C/[N+]([O-])=[O:2].[SiH4:3] → CO[CH2:1]/C=[N+](/[O-])[O:2][SiH3:3] (addition): broken Si3–H4; formed C1–H4, O2–Si3; barrier 29.8 ± 0.6 kcal/mol, energy change -33.5 ± 0.6 kcal/mol

CO/C=C/[N+](=[O:1])[O-:2].[SiH4:3] → CO/C=C/N([OH:1])[O:2][SiH3:3] (addition): broken Si3–H4; formed O1–H4, O2–Si3; barrier 38.4 ± 0.6 kcal/mol, energy change -27.8 ± 0.6 kcal/mol

CO/[CH:1]=C/[N+]([O-])=[O:2].[SiH4:3] → CO[CH:1](/C=[N+](/[O-])[OH:2])[SiH3:3] (addition): broken Si3–H4; formed C1–Si3, O2–H4; barrier 40.9 ± 0.6 kcal/mol, energy change -7.1 ± 0.6 kcal/mol

CO/[CH:1]=[CH:2]/[N+](=O)[O-].[SiH4:3] → CO[CH2:1][CH:2]([N+](=O)[O-])[SiH3:3] (addition): broken Si3–H4; formed C1–H4, C2–Si3; barrier 49.4 ± 0.6 kcal/mol, energy change -25.4 ± 0.6 kcal/mol

CO/[CH:1]=C/[N+]([O-])=[O:2].[SiH4:3] → CO[CH2:1]/C=[N+](\[O-])[O:2][SiH3:3] (addition): broken Si3–H4; formed C1–H4, O2–Si3; barrier 52.0 ± 0.6 kcal/mol, energy change -34.2 ± 0.6 kcal/mol